Calculated reactions (gas phase, no zero-point energy; relative to separate molecules; closed-shell steps only)

Reactions of CCC(S)OOC(=O)NC

| product | barrier (kcal/mol) | kind |
|---|---|---|
| CCC(=O)S.CNC(=O)O | 31.7 ± 0.7 |  |
| CC[C@@H]1OO[C@@](O)(NC)S1 | 31.9 ± 0.7 |  |
| CCC1OS1.CNC(=O)O | 40.1 ± 0.7 |  |
| CCC(S)OO/C(O)=N\C | 56.4 ± 0.7 | [1,3] hydrogen shift |


Reactions of C/C=C\OC#C/N=C\O

| product | barrier (kcal/mol) | kind |
|---|---|---|
| C/C=C\OC=C=NC=O | 28.2 ± 0.6 | [1,5] hydrogen shift |
| O/C=N\[C]C1CC=CO1 | 66.4 ± 0.6 |  |


Reactions of C#CCCNP.C/C=N/CO

| product | barrier (kcal/mol) | kind |
|---|---|---|
| CC(C=C=CCNP)NCO | 29.9 ± 0.8 | addition |
| CC(/C=C/CCNP)/N=C\O | 30.0 ± 0.8 | addition |
| C=CN(/C=C/CCNP)CO | 39.5 ± 0.8 | addition |
| C/C=N/CO/C=C/CCNP | 53.7 ± 0.8 | addition |


Reactions of C1C[C@@H]2C[C@@H]2P1

| product | barrier (kcal/mol) | kind |
|---|---|---|
| CC1=CPCC1 | 61.5 ± 2.1 |  |
| C=C1CCPC1 | 61.8 ± 2.1 |  |


Reactions of C=C=CC(=N)Cl.NC1=NC=C=C1

| product | barrier (kcal/mol) | kind |
|---|---|---|
| C=C=C(C(=N)Cl)C1C=NC(N)=C1 | 4.1 ± 2.2 | addition |
| C=C=C[C@@]1(Cl)N[C@@H]2C1=CN=C2N | 18.8 ± 2.2 | [2+2] cycloaddition |


Reactions of C[C@@H]1[C@@H]2CCP[C@H]1[C@@H]2O

| product | barrier (kcal/mol) | kind |
|---|---|---|
| CC[C@@H]1CCP=C[C@@H]1O | 62.2 ± 2.1 |  |


Reactions of CCC1=CC[C@@H](C)[C@@H]1C

| product | barrier (kcal/mol) | kind |
|---|---|---|
| CC[C@@H]1[C@H]2C[C@@H](C)[C@@]12C | 80.4 ± 2.0 |  |
| CC[C@@H]1[C@H]2C[C@H](C2)[C@@H]1C | 80.5 ± 2.0 |  |
| C.CCC1=CC(C)C=C1 | 80.8 ± 0.4 | loss of methane |


Reactions of N=CCC[SiH2]N

| product | barrier (kcal/mol) | kind |
|---|---|---|
| N[SiH]1CCCN1 | 35.0 ± 0.4 |  |
| C1=N[SiH2]CC1.N | 39.0 ± 0.4 | loss of ammonia |
| NC1CC[SiH2]N1 | 52.4 ± 0.4 |  |
| N[SiH2]NC1CC1 | 53.7 ± 0.4 |  |
| N[SiH2][C@@H]1C[C@@H]1N | 66.8 ± 0.4 |  |
| C=CN.C=[SiH]N | 68.5 ± 0.4 |  |